Retro-[2+2] cycloaddition, calculated barrier and reaction energy (gas phase, electronic energies; products apart; closed-shell steps only)

(barrier, reaction energy; eV)
- O=C=C([C@@H](F)CO)[C@H]1CNS1 → C=N.O=C=C(C=S)C(F)CO: 2.41 ± 0.09, -0.03 ± 0.03
- BrC#CC1=COC1 → C#CC#CBr.C=O: 3.46 ± 0.02, 0.85 ± 0.02
- CCC[C@@H]1CC(=O)[C@H]1C → C=CCCC.CC=C=O: 2.23 ± 0.02, 1.26 ± 0.02
- C[C@@](S)(Br)[C@]1(C)CCN1 → C=C.CC(=N)C(C)(S)Br: 2.87 ± 0.09, 0.58 ± 0.03
- CC[C@@H]1C(=O)O[C@@]1(P)CC → CC/C=C(\P)CC.O=C=O: 1.58 ± 0.03, -0.47 ± 0.03
- S=C1CCO1 → C=C=S.C=O: 2.46 ± 0.02, 1.23 ± 0.02